[1,3] hydrogen shift: 15 computed examples (gas phase, no zero-point energy; closed-shell steps only; machine-learned potential)

(reaction energy; kcal/mol)
B/C=C(\NC)C(N)S>>B/C=C(\NC)C([NH3+])[S-]  12.3 ± 0.6
CS(=O)/C=C\C1CC1>>[CH2-][S+](O)/C=C\C1CC1  28.9 ± 0.6
C=C1CC(=N)NC1C(=N)N>>C=C1CC(N)=NC1C(=N)N  -3.8 ± 0.7
COC(=O)/C(=C\NC(C)=O)C1CC1>>COC(=O)/C(=C\N=C(/C)O)C1CC1  19.2 ± 0.9
CS(=O)/C=C/C=C\N>>C[S+](O)/[C-]=C/C=C\N  37.2 ± 0.6
C/C(N)=C(\N)NN>>C/C(N)=C(\[NH3+])[N-]N  42.3 ± 0.5
CCC(=S)P(N)CN>>C/C=C(/S)P(N)CN  5.4 ± 0.6
CC1CC(=S)C(C)(C)C1>>CC1C=C(S)C(C)(C)C1  3.5 ± 0.6
CCC(C)=C=C(CO)N=O>>CC/C(C)=C/C(=C/O)N=O  -19.6 ± 0.7
CCC(=O)/N=C(\C)OC>>C/C=C([O-])\[NH+]=C(/C)OC  41.9 ± 0.7
O=C=C(C=O)CCF>>O=CC(C=O)=CCF  6.3 ± 0.6
O=C(F)C1CN=C1CO>>OCC1=NC/C1=C(\O)F  22.4 ± 0.6
CC1=C(NSC#CO)CO1>>CC1OC/C1=N\SC#CO  -7.6 ± 0.8
C=CC/C=C(/CC=C)C1CC1>>C=CC/C(=C/C=C\C)C1CC1  -5.8 ± 0.4
O=C1CC(C(=O)Cl)O1>>O=C(Cl)C1C=C(O)O1  29.2 ± 0.6